Computed reactant, transition state and product (electronic energies, gas phase; from a machine-learned potential, ±0.6 kcal/mol)

C[C@H]1[C@@H](O)C[C@@H]1Cl → CC1=CCC1O.Cl (loss of hydrogen chloride)

16
reactant, positions in Å
C -1.0 -1.1 1.2
C -0.5 0.1 0.5
C 1.0 0.4 0.2
O 1.6 -0.9 0.1
C 0.6 1.0 -1.1
C -0.7 0.2 -1.0
Cl -2.2 1.0 -1.7
H -0.6 -2.0 0.8
H -0.7 -1.0 2.3
H -2.1 -1.2 1.2
H -0.9 1.1 0.9
H 1.5 1.0 0.9
H 2.5 -0.8 -0.2
H 1.3 0.7 -2.0
H 0.5 2.0 -1.1
H -0.7 -0.8 -1.5

16
transition state, 60.0 kcal/mol above the reactant
C -0.9 -1.3 1.2
C -0.4 -0.2 0.3
C 1.0 0.4 0.2
O 2.0 -0.6 0.3
C 0.6 0.7 -1.3
C -0.7 0.0 -1.1
Cl -2.1 2.1 -0.5
H -0.3 -2.2 1.1
H -0.8 -1.0 2.3
H -2.0 -1.5 1.0
H -1.1 0.8 0.3
H 1.2 1.2 0.8
H 2.8 -0.2 0.4
H 1.2 0.1 -2.0
H 0.6 1.7 -1.6
H -1.5 -0.2 -1.7

16
product, 18.0 kcal/mol relative to the reactant
C -1.0 -1.3 1.2
C -0.3 -0.5 0.1
C 1.0 0.2 0.1
O 2.1 -0.7 0.3
C 0.7 0.5 -1.4
C -0.6 -0.2 -1.2
Cl -1.9 2.6 0.7
H -0.3 -2.1 1.5
H -1.2 -0.7 2.0
H -1.9 -1.7 0.8
H -1.5 1.5 0.2
H 1.0 1.1 0.7
H 2.9 -0.1 0.3
H 1.4 0.0 -2.1
H 0.6 1.6 -1.7
H -1.5 -0.4 -1.8

Bond lengths, start to saddle to product (Å; atoms in order): C2–H11 1.09, 1.22, 2.34; C6–Cl7 1.78, 2.57, 3.59; Cl7–H11 2.86, 1.91, 1.29


C/C=C(/NO)C(C)F → C[C@@H](F)C(=N)[C@H](C)O ([1,3] shift of a group)

18
reactant, positions in Å
C -0.9 -1.5 -1.6
C -1.1 -0.1 -1.1
C -0.5 0.3 0.1
N -0.8 1.7 0.4
O 0.4 2.5 0.1
C 0.3 -0.5 1.0
C 1.7 -0.2 1.0
F -0.2 -0.2 2.3
H -0.5 -2.2 -0.9
H -1.9 -1.8 -2.0
H -0.3 -1.5 -2.5
H -1.6 0.6 -1.7
H -0.8 1.8 1.4
H 0.1 3.1 -0.6
H 0.1 -1.5 0.9
H 1.9 0.9 1.2
H 2.2 -0.7 1.8
H 2.2 -0.4 0.1

18
transition state, 43.6 kcal/mol above the reactant
C -0.4 -1.2 -1.7
C -1.0 -0.0 -1.0
C -0.9 0.3 0.3
N -1.3 1.5 0.6
O 0.3 2.1 -0.8
C -0.0 -0.5 1.3
C 1.4 -0.3 1.1
F -0.4 -0.1 2.6
H -0.0 -2.0 -1.0
H -1.2 -1.7 -2.3
H 0.4 -1.0 -2.3
H -1.5 0.7 -1.6
H -1.1 1.8 1.6
H 0.8 2.9 -1.1
H -0.3 -1.5 1.2
H 1.7 0.8 1.2
H 2.0 -0.9 1.9
H 1.8 -0.7 0.1

18
product, -41.2 kcal/mol relative to the reactant
C -1.1 -0.9 -1.7
C -0.3 0.3 -1.2
C -0.6 0.4 0.3
N -1.6 1.1 0.7
O 1.1 0.1 -1.4
C 0.4 -0.3 1.3
C 1.6 0.6 1.6
F -0.3 -0.5 2.4
H -0.8 -1.8 -1.2
H -2.2 -0.8 -1.6
H -0.9 -1.1 -2.8
H -0.7 1.2 -1.7
H -1.7 1.1 1.7
H 1.2 -0.1 -2.3
H 0.6 -1.2 0.9
H 1.3 1.5 2.0
H 2.2 0.0 2.3
H 2.2 0.8 0.7

Changing bonds at start, saddle and product (Å; atoms numbered as listed): N4–O5 1.46, 2.24, 3.51; C2–O5 3.20, 2.47, 1.43


CC1(C)NP(Cl)C1(CF)N=O → CC1(C)NP(Cl)ON=C1CF ([1,3] shift of a group)

20
reactant, positions in Å
C 0.9 0.4 -1.6
C 0.1 -0.3 -0.5
C -1.3 -0.6 -1.0
N 0.8 -1.5 0.0
P 0.5 -1.3 1.7
Cl 2.3 -1.1 2.5
C 0.1 0.4 0.9
C -1.2 1.0 1.4
F -2.2 0.1 1.7
N 1.1 1.4 1.2
O 2.2 1.2 0.7
H 0.8 -0.2 -2.5
H 2.0 0.5 -1.3
H 0.5 1.3 -1.8
H -1.9 -1.1 -0.3
H -1.2 -1.3 -1.9
H -1.8 0.3 -1.4
H 0.6 -2.4 -0.4
H -1.0 1.6 2.3
H -1.7 1.7 0.6

20
transition state, 22.0 kcal/mol above the reactant
C 0.9 0.4 -1.6
C 0.1 -0.2 -0.5
C -1.3 -0.7 -1.0
N 0.8 -1.3 0.2
P 0.8 -1.1 1.8
Cl 2.4 -2.5 2.2
C -0.1 0.7 0.8
C -1.4 1.2 1.2
F -2.1 0.1 1.9
N 1.0 1.5 1.3
O 2.1 1.3 0.8
H 1.0 -0.4 -2.4
H 1.9 0.7 -1.3
H 0.4 1.2 -2.0
H -1.9 -1.1 -0.2
H -1.1 -1.5 -1.7
H -1.8 0.1 -1.5
H 1.3 -2.0 -0.3
H -1.3 2.0 1.9
H -2.1 1.5 0.4

20
product, -37.6 kcal/mol relative to the reactant
C 0.2 0.1 -1.7
C -0.0 -0.4 -0.3
C -1.4 -1.1 -0.2
N 1.0 -1.3 0.1
P 1.2 -1.5 1.7
Cl 3.1 -2.3 1.8
C 0.0 0.8 0.6
C -0.8 2.0 0.4
F -2.2 1.8 0.7
N 0.7 1.0 1.7
O 1.6 0.0 2.1
H 0.3 -0.8 -2.3
H 1.1 0.7 -1.8
H -0.6 0.6 -2.1
H -1.5 -1.5 0.8
H -1.4 -1.9 -0.9
H -2.2 -0.4 -0.4
H 1.9 -1.0 -0.3
H -0.5 2.9 1.0
H -0.8 2.3 -0.7

Bond lengths, start to saddle to product (Å; atoms in order): P5–C7 1.91, 2.30, 2.84; P5–O11 3.21, 2.92, 1.67